Calculated reactions (gas phase, electronic energies; products apart; closed-shell steps only; from a machine-learned potential)

CN/[CH:1]=C/[N:2](C)[CH:3]=[NH:4]>>CN[CH2:1]/C=[N:2]/C.[CH:3]#[N:4]
broken N2-C3, N4-H5; formed C1-H5
activation energy 219 ± 2 kJ/mol; energy change 69 ± 2 kJ/mol

CN(C=N)/[CH:2]=C/[NH:1]C>>CN(C=N)[CH2:2]/C=[N:1]/C
broken N1-H3; formed C2-H3
activation energy 277 ± 2 kJ/mol; energy change -8 ± 2 kJ/mol

CN/C=C/[N:1](C)[CH:2]=[NH:3]>>CN/C=C/[NH:1]C.[CH:2]#[N:3]
broken N1-C2, N3-H4; formed N1-H4
activation energy 289 ± 2 kJ/mol; energy change 79 ± 2 kJ/mol

CN/[CH:1]=[CH:2]/N(C)C=[NH:3]>>CN[CH:1]1[CH2:2]N(C)C=[N:3]1
broken N3-H4; formed C1-N3, C2-H4
activation energy 314 ± 3 kJ/mol; energy change -43 ± 2 kJ/mol

CN/[CH:1]=[CH:2]/N(C)C=[NH:3]>>CN[CH2:1][CH:2]1N(C)C=[N:3]1
broken N3-H4; formed C1-H4, C2-N3
activation energy 405 ± 2 kJ/mol; energy change 80 ± 2 kJ/mol

CC1(C)C(=O)[CH:3]([F:4])[CH2:2][SiH2:1]1>>CC(C)(C(=O)[CH:3]=[CH2:2])[SiH2:1][F:4]
broken Si1-C2, C3-F4; formed Si1-F4
activation energy 161 ± 3 kJ/mol; energy change -131 ± 3 kJ/mol

C[C:1]1(C)C(=[O:3])C(F)C[SiH2:2]1>>C[C:1](C)=C1C(F)C[SiH2:2][O:3]1
broken C1-Si2; formed Si2-O3
activation energy 186 ± 3 kJ/mol; energy change -75 ± 3 kJ/mol

CC1(C)[SiH2][CH2:1][CH:2]([F:3])C1=O>>CC1(C)[SiH2][CH:1]=[CH:2]C1=O.[FH:3]
broken C1-H4, C2-F3; formed F3-H4
activation energy 244 ± 3 kJ/mol; energy change 24 ± 3 kJ/mol

C[C:1]1(C)[SiH2:2]CC(F)[C:3]1=O>>C[C:1](C)=[SiH:2]CC(F)[CH:3]=O
broken C1-C3, Si2-H4; formed C3-H4
activation energy 290 ± 3 kJ/mol; energy change 160 ± 3 kJ/mol

C[C@H](S)[C@@H:1]1[O:2][C@H:3]1C>>CC(S)[CH2:1][C:3](C)=[O:2]
broken C1-O2, C3-H4; formed C1-H4
activation energy 265 ± 9 kJ/mol; energy change -104 ± 2 kJ/mol

C[C@@H]1O[C@H:3]1[C@H:1](C)[SH:2]>>CC1O[CH2:3]1.C[CH:1]=[S:2]
broken C1-C3, S2-H4; formed C3-H4
activation energy 400 ± 2 kJ/mol; energy change 112 ± 2 kJ/mol

CC(N(N)CO)([C:1](C)=[O:2])[SH:3]>>C[C@@]1(N(N)CO)[C@:1](C)([OH:2])[S:3]1
broken S3-H4; formed C1-S3, O2-H4
activation energy 153 ± 3 kJ/mol; energy change 18 ± 3 kJ/mol

CC(S)(N(N)C[OH:3])[C:1](C)=[O:2]>>C[C@@]1(S)N(N)C[O:3][C@:1]1(C)[OH:2]
broken O3-H4; formed C1-O3, O2-H4
activation energy 159 ± 3 kJ/mol; energy change -30 ± 3 kJ/mol

CC(=O)C(C)(S)[N:1](N)[CH2:2][OH:3]>>CC(=O)C(C)(S)[NH:1]N.[CH2:2]=[O:3]
broken N1-C2, O3-H4; formed N1-H4
activation energy 185 ± 3 kJ/mol; energy change 73 ± 3 kJ/mol

CC(S)(C([CH3:1])=[O:2])N(N)CO>>CC(S)(C(=[CH2:1])[OH:2])N(N)CO
broken C1-H3; formed O2-H3
activation energy 301 ± 3 kJ/mol; energy change 45 ± 3 kJ/mol

CC(=O)[C:1](C)([SH:2])[N:3](N)CO>>CC(=O)[C:1](C)=[S:2].N[NH:3]CO
broken C1-N3, S2-H4; formed N3-H4
activation energy 323 ± 3 kJ/mol; energy change 68 ± 3 kJ/mol